Isomers, calculated energies in kcal/mol (gas phase, no zero-point energy; best shapes found; ±0.6 kcal/mol)

isomer,energy
C[C@@]1(Cl)CCC(=O)[C@H]1F,0.0
CC[C@@]1(Cl)C[C@@]1(F)C=O,30.6
CCC(C)(Cl)C(F)=C=O,33.2

isomer,energy
C=C/C(=C/C=O)N(C)CCl,0.0
C=CC(Cl)(C=C=O)N(C)C,6.5
C#COC/C=C(/Cl)N(C)C,46.0

isomer,energy
CCC1=CC1[SiH2]F,0.0
CC[C@@]1(F)[C@@H]2[SiH2][C@@H]21,33.5
C[C@@]1(CF)[C@@H]2[SiH2][C@@H]21,41.2

isomer,energy
C=C(/C=N\CN)S[SiH3],0.0
NC/N=C\C(=S)C[SiH3],11.5
[SiH3]SC1=C[N-]C[NH2+]C1,19.2